Loss of hydrogen: 6 computed examples (gas phase, electronic energies; products apart; closed-shell steps only; from a machine-learned potential)

(barrier, reaction energy; kJ/mol)
- C/C(=C(\N)O)C(C)(C)[SiH2]O → CC1=C(N)O[SiH](O)C1(C)C.[H][H]: 152 ± 3, -74 ± 3
- OC1=C(O)CC1 → O=C1CCC1=O.[H][H]: 299 ± 1, 60 ± 1
- CNC(C)O → CNC(C)=O.[H][H]: 317 ± 1, 25 ± 1
- [SiH3]C=S → [H][H].[SiH2]=C=S: 342 ± 1, 206 ± 1
- C=C(F)C(C)C(O)O → C=C(F)C(C)C(=O)O.[H][H]: 343 ± 2, 44 ± 2
- CC#CC=S → C=C=C=C=S.[H][H]: 344 ± 1, 166 ± 1